[1,6] hydrogen shift, calculated (electronic energies, gas phase; closed-shell steps only; from a machine-learned potential, ±0.6 kcal/mol)

(barrier; kcal/mol)
C#CN(C)C(Cl)=C=N → C=[C-]/[N+](C)=C(/Cl)C#N: 23.3
CC(=O)C(Cl)N(C)C=N → C=C([O-])C(Cl)N(C)C=[NH2+]: 33.7
N/C=C1/COCC1=C=O → N=CC1=C([C]O)COC1: 44.2
CCSC#CC(=N)N → C/C=[S+]\[C-]=C=C(N)N: 69.2
C=C(C#CNC)CN → C=[NH+][C-]=C=C(C)CN: 69.7
N/C=C\C#CSCF → NCC=C=[C-]/[S+]=C\F: 79.0